Computed reactions, easiest found (gas phase, electronic energies; reactants and products apart; from a machine-learned potential)

# O=C(Cl)C1(F)C=N1
1. [C-]#[N+]C(F)C(=O)Cl; activation energy 2.00 ± 0.02 eV   energy change -0.40 ± 0.02 eV
2. N#CC(F)C(=O)Cl; activation energy 2.19 ± 0.02 eV   energy change -1.23 ± 0.02 eV
3. N=C=C(F)C(=O)Cl; activation energy 2.36 ± 0.02 eV   energy change -0.32 ± 0.02 eV
4. C#[N+]/C(F)=C(\[O-])Cl; activation energy 2.37 ± 0.09 eV   energy change 0.65 ± 0.02 eV  (ring opening)
5. [C-]#[N+]/C(F)=C(\O)Cl; activation energy 2.42 ± 0.02 eV   energy change 0.28 ± 0.02 eV
6. O=C(Cl)C1=NC1F; activation energy 2.61 ± 0.02 eV   energy change 0.12 ± 0.02 eV  ([1,3] shift of a group)

# S=C=C1NN1
1. N=C([NH-])C#[S+]; activation energy 0.83 ± 0.09 eV   energy change -0.59 ± 0.02 eV  (ring opening)
2. N=[NH+]C#C[S-]; activation energy 1.46 ± 0.09 eV   energy change -0.35 ± 0.02 eV  (ring opening)
3. S=C1C2NN12; activation energy 2.65 ± 0.03 eV   energy change 0.14 ± 0.02 eV

# CC1=C(C)OC=N1.FCC#CON1OO1
1. CC1=N[C@@H]2O[C@@]1(C)C(ON1OO1)=C2CF; activation energy 0.74 ± 0.05 eV   energy change -1.33 ± 0.05 eV  ([4+2] cycloaddition)

# C=C=C(CCO)C(C)O
1. CC#CCCO.CC=O; activation energy 1.88 ± 0.02 eV   energy change 0.52 ± 0.02 eV  (loss of acetaldehyde)
2. C=CC(=C)C(C)O.C=O; activation energy 1.95 ± 0.02 eV   energy change 0.37 ± 0.02 eV  (loss of formaldehyde)
3. CC1=C(C(C)O)CCO1; activation energy 2.47 ± 0.02 eV   energy change -1.12 ± 0.02 eV

# C=C(C(N)=O)P(N)NS
1. C=C1P(N)NSC1(N)O; activation energy 1.83 ± 0.03 eV   energy change 0.32 ± 0.03 eV
2. NC(=O)C1CSNP1N; activation energy 1.92 ± 0.03 eV   energy change -0.86 ± 0.03 eV
3. C=C(C(=N)O)P(N)NS; activation energy 1.97 ± 0.03 eV   energy change 0.57 ± 0.03 eV  ([1,3] hydrogen shift)
4. C=C(/P=N/S)C(N)=O.N; activation energy 1.97 ± 0.03 eV   energy change 1.19 ± 0.03 eV  (loss of ammonia)
5. C/C(C(N)=O)=P(/N)=N/S; activation energy 2.57 ± 0.03 eV   energy change 0.86 ± 0.03 eV  ([1,4] hydrogen shift)
6. C=CC(N)=O.N/P=N/S; activation energy 3.07 ± 0.03 eV   energy change 0.95 ± 0.03 eV
7. C=CP(N)NS.N=C=O; activation energy 3.47 ± 0.03 eV   energy change 0.78 ± 0.03 eV  (loss of isocyanic acid)
8. C=CC(N)=O.N=PNS; activation energy 3.66 ± 0.03 eV   energy change 1.00 ± 0.03 eV

# CC1CN1S/N=N\O
1. CC1CN1S.N#[N+][O-]; activation energy 1.33 ± 0.03 eV   energy change -0.30 ± 0.02 eV
2. CC1=NC1.ONN=S; activation energy 2.62 ± 0.02 eV   energy change 1.32 ± 0.03 eV
3. C=NC(C)N(O)N=S; activation energy 2.76 ± 0.03 eV   energy change -0.36 ± 0.03 eV